Loss of ammonia: 6 computed examples (gas phase, electronic energies; products apart; closed-shell steps only; machine-learned potential, ±3 kJ/mol)

barrier, reaction energy in kJ/mol
CC1C=C1C(N)N → CC1C=C1C=N.N: 240, 45
C=C(C=O)CO/C=C/C(N)=O → C=C(C=O)COC=C=C=O.N: 330, 193
CCPN[C@@](N)(Cl)[C@H](O)Br → CCP/N=C(\Cl)C(O)Br.N: 220, 57
C=C1N(CCl)NC1(N)N → C=C1C(N)=NN1CCl.N: 251, 48
C=C/C(F)=N\C(N)CC → C=C=C(F)/N=C/CC.N: 237, 156
N[C@@H]1[C@H]2CC[C@@]12O → N.O=C1C=CCC1: 126, -135